[1,4] hydrogen shift, calculated (electronic energies, gas phase; closed-shell steps only; machine-learned potential)

(barrier, reaction energy; kJ/mol)
- [CH2+]/C(C)=C(/C)CO → CC(C)=C(C)C=[OH+]: 89 ± 2, -111 ± 1
- NC(N)=C1CN1 → N=C(N)[C-]1C[NH2+]1: 107 ± 2, 73 ± 2
- C=C(C=N)C(=S)CN → C/C(C=N)=C(/[S-])C=[NH2+]: 181 ± 2, 0 ± 2
- CCC1=C(C#CSS)CCC1 → CCC1=C(C=C=S=S)CCC1: 195 ± 3, 23 ± 3
- C=NC(F)=C=S → C#[N+]/C(F)=C/[S-]: 204 ± 2, 72 ± 2
- CN=C=C=C(O)OC → C=N[C]/C=C(\O)OC: 260 ± 2, 16 ± 2
- C(#Cc1ccco1)COc1ccccc1 → C(#Cc1ccco1)[CH-]/[O+]=C1/C=CC=CC1: 273 ± 3, 235 ± 9
- O=[N+]1COCO1 → ON1COC=[O+]1: 295 ± 2, -71 ± 2
- C=CC(BC)=C=O → C[B+]/C([C-]=O)=C\C: 303 ± 9, 240 ± 9
- C=C1CN(N)C=C1C → C=C1C[N+](=N)[CH-]C1C: 305 ± 2, 68 ± 2
- C=C1C(C)CCN1N → CC1=[N+](N)[CH-]CC1C: 337 ± 3, 143 ± 2
- C=C1CN(CO)C(OC)O1 → CO[C-]1[O+]=C(C)CN1CO: 369 ± 3, 196 ± 9